Calculated relative energies of isomers, kcal/mol (gas phase, no zero-point energy; best shapes found; from a machine-learned potential, ±0.7 kcal/mol)

FC1C=NSCO1 < N=CC(F)OC=S < O=CSN/C=C/F < F[C@@H]1[C@@H]2OCSN12
0.0, 1.3, 7.8, 25.9

---

CN1CC(C)(S)SN=C1F < CNCC1(C)SN=C(F)S1 < CN1C[C@@]2(C)SN[C@]1(F)S2 < CN1CC2(C)SS2=NC1F < CN1CC(C)([S-])[SH+]N=C1F
0.0, 5.8, 7.4, 23.6, 31.3

---

BCC1=CSCN(C)C=C1 < BCC1=CC=NCSC1C < BCC1(C=S)C=CN(C)C1 < CN1CC1/C=C1\C=[S+][BH2-]C1 < C=C1CSCN(C)[C@@H]2B[C@H]12
0.0, 1.3, 11.0, 12.9, 26.2

---

C/C=C(C=N)/C(C)=C/C < C=CC(=C\N)/C(C)=C/C < C=CC1=C(C)[C@@H](C)[C@@H]1N
0.0, 0.9, 7.1

---

C=C1OCC(Br)OC1=O < C=C(C=O)OCC(=O)Br < C=C(OCC=O)C(=O)Br < O=C=C1COC(Br)CO1
0.0, 10.6, 12.8, 28.1

---

CC(C=O)(N=O)NSC=O < C[C@@]1(N=O)NS[C@H]2O[C@@H]1O2 < C=C(N=O)[C@H]1O[C@@H](SN)O1
0.0, 19.9, 27.1

---

N[C@@H]1C=CC[C@H]2NCN[C@H]12 < C=N[C@@H]1[C@H](N)C=CC[C@H]1N < C1N[C@@H]2[C@@H]3N[C@@H]3CC[C@H]2N1 < NC1/C=C\CCNC/N=C\1 < N[C@@H]1C=CC[C-]2NC[NH2+][C@@H]21
0.0, 5.0, 13.4, 20.4, 65.1

---

CCO[C@@H]1CCO[C@@]1(C)F < C=C[C@@H](OCC)[C@@](C)(O)F < C=C(F)C(CCO)OCC
0.0, 10.4, 22.3

---

CCC(=S)/C(C)=C\N < CC/C(S)=C(\C)C=N < CCC(=S)C(C)C=N < C/C(=C/N)C1(S)CC1 < CCC(=S)C1(C)CN1
0.0, 9.3, 10.7, 20.2, 22.2

---

[O-]CCCC(Cl)C(F)F < OCCC[C-](Cl)C(F)F < OC[CH-]CC(Cl)C(F)F
0.0, 1.9, 17.9